Calculated start, saddle point and product (gas phase, no zero-point energy; machine-learned potential, ±0.02 eV)

CC(=O)CNC(N)=S → CC(=O)CNC(=N)S ([1,3] hydrogen shift)

Reactant (Å):
N -2.756 1.332 0.986
C -1.679 1.314 0.167
S -1.464 2.458 -1.025
N -0.809 0.313 0.390
C 0.388 0.133 -0.374
C 1.104 -1.109 0.106
C 2.355 -1.480 -0.634
O 0.672 -1.759 1.034
H -3.429 2.059 0.848
H -2.898 0.647 1.703
H -0.956 -0.371 1.116
H 1.058 0.993 -0.280
H 0.168 0.041 -1.442
H 2.095 -1.783 -1.648
H 2.856 -2.299 -0.127
H 3.020 -0.621 -0.714

Transition state (Å), 1.74 eV above it:
N -2.840 1.355 1.027
C -1.737 1.162 0.347
S -1.659 2.416 -0.849
N -0.824 0.197 0.509
C 0.356 0.085 -0.301
C 1.137 -1.144 0.112
C 2.374 -1.444 -0.684
O 0.761 -1.837 1.032
H -2.943 2.426 0.135
H -3.091 0.729 1.786
H -0.931 -0.505 1.225
H 1.003 0.960 -0.194
H 0.106 0.008 -1.363
H 2.089 -1.724 -1.698
H 2.921 -2.258 -0.221
H 3.005 -0.558 -0.757

Product (Å), at 0.78 eV:
N -2.892 1.164 1.248
C -1.853 1.077 0.515
S -1.601 2.282 -0.767
N -0.859 0.142 0.580
C 0.296 0.086 -0.265
C 1.130 -1.126 0.100
C 2.355 -1.366 -0.735
O 0.805 -1.852 1.013
H -2.736 2.914 -0.460
H -2.915 0.416 1.939
H -0.916 -0.583 1.277
H 0.932 0.972 -0.162
H 0.033 0.008 -1.325
H 2.054 -1.634 -1.748
H 2.937 -2.173 -0.304
H 2.957 -0.461 -0.802

Bond lengths, start to saddle to product (Å; atoms in order): N1–H9 1.00, 1.40, 2.45; S3–H9 2.74, 1.62, 1.34